Ring opening, calculated barrier (gas phase, electronic energies; from a machine-learned potential)

(barrier; kcal/mol)
O=N[C@H]1OC[C@@H]1F → O=[N+]=CC(F)C[O-]: 50.5 ± 2.1
C#CSC1(CCl)CC=N1 → C#CS/C(CCl)=N/C=C: 33.7 ± 0.6
FCC1=CCO1 → C=CC(=O)CF: 26.5 ± 0.4
S/C=C1\C=CNO1 → N=C/C=C(\[O-])C=[SH+]: 26.2 ± 2.1
FC1=CCC=C=N1 → C#C/N=C(/F)C=C: 24.7 ± 0.5
C=NC1(C)B(C(C)=O)N1C → C=[N+]=C(C)/[B-](=N\C)C(C)=O: 19.1 ± 0.7
CCC(SC)N1C=CNCO1 → C=[NH+]/C=C\N([O-])C(CC)SC: 49.4 ± 0.8
OC1=C2CC2=CNC1 → C=C(O)C1=C(C=N)C1: 35.2 ± 0.6
C#CSC1(CCl)CC=N1 → C#CS/C(CCl)=N\C=C: 41.4 ± 0.6
C[C@H]1BC2=NO[C@]21N → CC1BC(N=O)=C1N: 10.7 ± 0.6